Lowest calculated barriers found (electronic energies, gas phase; reactants and products apart; closed-shell steps only)

C=C=CNN.FC1=NOCB1

| product | barrier (kJ/mol) | reaction energy (kJ/mol) |
|---|---|---|
| NN/C=C1\C[BH-]2C[O+]1N=C2F | 27 ± 3 | -41 ± 4 |
| C#CC(NN)[N+]1=C(F)[BH2-]CO1 | 124 ± 3 | 14 ± 3 |

CC/C(F)=N/C.O=C1CC2SN12

| product | barrier (kJ/mol) | reaction energy (kJ/mol) |
|---|---|---|
| CC[C@@](F)(NC)OC1=C[C@@H]2SN12 | 142 ± 4 | 60 ± 4 |

C/C(Cl)=N/CN.CC=C=CCS

| product | barrier (kJ/mol) | reaction energy (kJ/mol) |
|---|---|---|
| C/C=C\[C@@H](CS)[C@@](C)(Cl)/N=C/N | 133 ± 4 | -180 ± 4 |
| C/C=C\[C@@H](CS)[C@](C)(Cl)/N=C/N | 156 ± 4 | -168 ± 4 |

CC(=C=NCO)C(C)Cl

| product | barrier (kJ/mol) | reaction energy (kJ/mol) |
|---|---|---|
| C=O.C[C@H](C#N)[C@@H](C)Cl | 115 ± 3 | -31 ± 3 |
| C=O.CC(=C=N)C(C)Cl | 227 ± 3 | 75 ± 3 |
| C[C@@]1(/C=N/CO)C[C@@H]1Cl | 266 ± 9 | 13 ± 3 |
| C=CCl.CC#CNCO | 284 ± 3 | 174 ± 3 |

N=C1CC(C=S)C1=S

| product | barrier (kJ/mol) | reaction energy (kJ/mol) |
|---|---|---|
| S=C=C1CC=CSN1 | 130 ± 3 | 3 ± 2 |
| CC(C=S)C(=S)C#N | 353 ± 2 | -64 ± 2 |

BC/C=N/CC.CC(=S)/N=C\Br

| product | barrier (kJ/mol) | reaction energy (kJ/mol) |
|---|---|---|
| B/C=C/N(CC)C(Br)NC(C)=S | 116 ± 4 | -151 ± 4 |

C=C1CC2=C(C1)OO2

| product | barrier (kJ/mol) | reaction energy (kJ/mol) |
|---|---|---|
| C=C1CC(=O)C(=O)C1 | 34 ± 9 | -463 ± 1 |

NC/C=C(\N)SCCC=O

| product | barrier (kJ/mol) | reaction energy (kJ/mol) |
|---|---|---|
| C=CC(=N)SCCC=O.N | 149 ± 3 | 45 ± 3 |
| C=CC=O.NCCC(N)=S | 161 ± 3 | 20 ± 3 |
| NC[C@@H](C(N)=S)[C@@H]1CCO1 | 298 ± 3 | 9 ± 3 |

C=C(S)NO.OC1=COCP1

| product | barrier (kJ/mol) | reaction energy (kJ/mol) |
|---|---|---|
| C/C(S)=[NH+]\[O-].O=C1COCP1 | 76 ± 4 | -55 ± 3 |
| C[C@@](S)(NO)[C@H]1OCPC1=O | 85 ± 3 | -151 ± 3 |
| O/N=C(\S)C[C@@H]1OCP[C@H]1O | 98 ± 3 | -166 ± 3 |
| O=C1PCO[C@@H]1C[C@@H](S)NO | 118 ± 3 | -139 ± 3 |
| ON[C@@H](S)C[C@H]1OCP=C1O | 118 ± 3 | -124 ± 3 |
| O/N=C(/S)C[C@@H]1OCP[C@H]1O | 121 ± 3 | -150 ± 3 |
| ONC(=S)CC1(O)COCP1 | 122 ± 3 | -184 ± 3 |
| O/N=C(\S)CC1(O)COCP1 | 123 ± 3 | -176 ± 3 |
| C=C(S)NO[C@@H]1OCP[C@H]1O | 167 ± 3 | -81 ± 3 |

CSC(=O)C(C)(F)C(C)=S

| product | barrier (kJ/mol) | reaction energy (kJ/mol) |
|---|---|---|
| C=C(S)C(C)(F)C(=O)SC | 251 ± 3 | 11 ± 3 |
| CS[C@@]([O-])(F)[C@@]1(C)[S+]=C1C | 259 ± 3 | 240 ± 3 |
| C=C(C(=O)SC)C(C)=S.F | 262 ± 3 | 54 ± 3 |
| C=C=S.CS/C(O)=C(/C)F | 263 ± 3 | 205 ± 3 |
| C=S.CC(=S)C(C)(F)C=O | 507 ± 3 | 168 ± 3 |

CC1=NCOB1.FCC1CCO1

| product | barrier (kJ/mol) | reaction energy (kJ/mol) |
|---|---|---|
| C/C1=N/COBOC(CF)CC1 | 189 ± 9 | -220 ± 4 |
| CC1=NCOB1OCCCCF | 192 ± 4 | -291 ± 4 |
| CC1=[N+]2CCC(CF)O[BH-]1OC2 | 208 ± 4 | -88 ± 4 |
| C[C@@]1([C@]2(CF)CCO2)BOCN1 | 362 ± 4 | -56 ± 4 |

COC(P)=S.SC1=C(Cl)SC1

| product | barrier (kJ/mol) | reaction energy (kJ/mol) |
|---|---|---|
| CO[C@@](P)(S)[C@@]1(Cl)SCC1=S | 99 ± 3 | -32 ± 3 |
| COC(P)(S)SC1=C(Cl)SC1 | 125 ± 3 | -26 ± 3 |
| CO[C@@H](P)S[C@]1(Cl)SC=C1S | 172 ± 3 | -5 ± 3 |